Calculated reactions and barriers (gas phase, electronic energies; reactants and products apart; closed-shell steps only)

reactant: C[C:2](C)([CH3:1])[CH2:3]C#[C:4]O
product: C[C:2](C)=[CH2:1].O[CH:4]=C=[CH2:3]
bonds: broken C1-H5, C2-C3; formed C4-H5
reaction energy: 18.5 ± 0.3 kcal/mol
barrier: 59.2 ± 0.3 kcal/mol

reactant: CC(C)(C)C[C:1]#C[OH:2]
product: CC(C)(C)C[CH:1]=C=[O:2]
bonds: broken O2-H3; formed C1-H3
reaction energy: -29.2 ± 0.3 kcal/mol
barrier: 60.7 ± 0.3 kcal/mol

reactant: CC(C)(C)[CH2:1][C:2]#CO
product: CC(C)(C)/[CH:1]=[CH:2]\[C]O
bonds: broken C1-H3; formed C2-H3
reaction energy: 21.8 ± 0.3 kcal/mol
barrier: 72.0 ± 0.3 kcal/mol

reactant: CC(C)(C)[CH2:1]C#C[OH:2]
product: CC(C)(C)[CH:1]=C=C=[O:2].[H:3][H:4]
bonds: broken C1-H3, O2-H4; formed H3-H4
reaction energy: 19.9 ± 0.3 kcal/mol
barrier: 80.3 ± 0.3 kcal/mol

* * *

reactant: C/C([CH2:3][O:2]C#[CH:1])=[CH:4]\N
product: CC(=[CH2:3])[CH:4](N)[CH:1]=C=[O:2]
bonds: broken O2-C3; formed C1-C4
reaction energy: -34.9 ± 0.6 kcal/mol
barrier: 12.9 ± 0.6 kcal/mol

* * *

reactant: OC(=[O:5])[OH:6].[NH:1]1[CH:2]2[NH:3][P:4]12
product: OC([O:5][P-:4][NH2+:1][CH:2]=[NH:3])=[O:6]
bonds: broken C2-P4, N3-P4, O6-H7; formed N1-H7, P4-O5
reaction energy: -17.6 ± 0.7 kcal/mol
barrier: -5.7 ± 0.6 kcal/mol

* * *

reactant: CC(C)(C)[C@@:1]12CC[C@@H:2]([CH2:3]1)[O:4]2
product: CC(C)(C)[C:1](CC[CH:2]=[O:4])=[CH2:3]
bonds: broken C1-O4, C2-C3
reaction energy: -5.4 ± 0.4 kcal/mol
barrier: 51.6 ± 0.6 kcal/mol

reactant: CC(C)(C)[C@@:1]12CC[C@@H:2]([CH2:3]1)[O:4]2
product: CC(C)(C)[C:1](CC[CH:2]=[CH2:3])=[O:4]
bonds: broken C1-C3, C2-O4
reaction energy: -11.0 ± 0.4 kcal/mol
barrier: 54.8 ± 0.5 kcal/mol

reactant: CC(C)(C)[C@:1]12C[C@H](C[CH2:2]1)[O:3]2
product: CC(C)(C)[C:1]1=[CH:2]CC([OH:3])C1
bonds: broken C1-O3, C2-H4; formed O3-H4
reaction energy: -16.3 ± 0.4 kcal/mol
barrier: 65.5 ± 0.4 kcal/mol

reactant: CC(C)(C)[C@@]12C[CH2:1][C@@H:2](C1)[O:3]2
product: CC(C)(C)C1([OH:3])C[CH:1]=[CH:2]C1
bonds: broken C1-H4, C2-O3; formed O3-H4
reaction energy: -15.1 ± 0.4 kcal/mol
barrier: 70.1 ± 0.4 kcal/mol

reactant: C[C:1](C)([CH3:2])[C@@:3]12CC[C@@H](C1)[O:4]2
product: C[C:1]1(C)[C@:3]2([CH3:2])CC[C@@H](C2)[O:4]1
bonds: broken C1-C2, C3-O4; formed C1-O4, C2-C3
reaction energy: -22.6 ± 0.4 kcal/mol
barrier: 73.1 ± 0.4 kcal/mol

reactant: CC(C)(C)[C@@:1]12CC[C@@H]([CH2:2]1)[O:3]2
product: CC(C)(C)[C:1]1=[CH:2]C([OH:3])CC1
bonds: broken C1-O3, C2-H4; formed O3-H4
reaction energy: -16.0 ± 0.4 kcal/mol
barrier: 79.0 ± 0.4 kcal/mol

* * *

reactant: C=C1[C@H:1]([OH:2])[C@@H:3]1/C=[N:4]/O
product: C=C([CH:1]=[O:2])/[CH:3]=C\[NH:4]O
bonds: broken C1-C3, O2-H5; formed N4-H5
reaction energy: -22.4 ± 0.6 kcal/mol
barrier: 12.2 ± 0.6 kcal/mol

reactant: C=C1[C@H](O)[C@@H]1/[CH:1]=[N:2]/[OH:3]
product: C=C1[C@H](O)[C@@H]1[C:1]#[N:2].[OH2:3]
bonds: broken C1-H4, N2-O3; formed O3-H4
reaction energy: -29.8 ± 0.6 kcal/mol
barrier: 61.1 ± 0.6 kcal/mol

* * *

reactant: C/[CH:3]=[C:2](\Br)[BH2:1]
product: C[C@H:3]1[BH:1][C@@H:2]1Br
bonds: broken B1-H4; formed B1-C3, C2-H4
reaction energy: 19.5 ± 0.4 kcal/mol
barrier: 50.6 ± 0.3 kcal/mol

reactant: B/C([Br:1])=[CH:2]/C
product: B[C-]1[Br+:1][CH:2]1C
bonds: formed Br1-C2
reaction energy: 47.9 ± 0.3 kcal/mol
barrier: 55.3 ± 0.4 kcal/mol

reactant: B/[C:1]([Br:2])=[CH:3]/C
product: B/[CH:1]=[C:3](/C)[Br:2]
bonds: broken C1-Br2, C3-H4; formed C1-H4, Br2-C3
reaction energy: 1.0 ± 0.3 kcal/mol
barrier: 79.2 ± 0.6 kcal/mol

* * *

reactant: NCCNC1=[N:1][CH2:2]1
product: NCCNC1=[CH:2][NH:1]1
bonds: broken C2-H3; formed N1-H3
reaction energy: 38.5 ± 0.5 kcal/mol
barrier: 60.9 ± 0.5 kcal/mol

reactant: NCC[NH:1][C:2]1=N[CH2:3]1
product: NCC[N:1]=[C:2]=N[CH3:3]
bonds: broken N1-H4, C2-C3; formed C3-H4
reaction energy: -17.3 ± 0.5 kcal/mol
barrier: 73.1 ± 0.6 kcal/mol

reactant: NCC[NH:1]C1=[N:2]C1
product: NCC/[N:1]=C1\C[NH:2]1
bonds: broken N1-H3; formed N2-H3
reaction energy: 6.4 ± 0.5 kcal/mol
barrier: 79.3 ± 0.5 kcal/mol

reactant: C1N=C1N[CH2:3][CH2:2][NH2:1]
product: C1N=C1N[CH3:3].[NH:1]=[CH2:2]
bonds: broken N1-H4, C2-C3; formed C3-H4
reaction energy: 25.0 ± 0.5 kcal/mol
barrier: 80.5 ± 2.1 kcal/mol

reactant: N[CH2:1][CH2:2][NH:3]C1=NC1
product: C1N=C1[N:3]=[CH2:2].N[CH3:1]
bonds: broken C1-C2, N3-H4; formed C1-H4
reaction energy: 32.6 ± 0.5 kcal/mol
barrier: 113.8 ± 0.5 kcal/mol

* * *

reactant: N[C@@H]1CNO[C@H:1]1[CH2:2][Cl:3]
product: NC1CNO[C:1]1=[CH2:2].[ClH:3]
bonds: broken C1-H4, C2-Cl3; formed Cl3-H4
reaction energy: 14.9 ± 0.6 kcal/mol
barrier: 65.5 ± 0.6 kcal/mol

reactant: N[C@@H]1CN[O:1][C@H:2]1[CH2:3]Cl
product: NC(CN[OH:1])/[CH:2]=[CH:3]/Cl
bonds: broken O1-C2, C3-H4; formed O1-H4
reaction energy: 12.0 ± 0.6 kcal/mol
barrier: 71.0 ± 0.6 kcal/mol

reactant: ClC[C@@H]1ON[CH2:3][C@H:2]1[NH2:1]
product: ClCC1ON[CH:3]=[CH:2]1.[NH3:1]
bonds: broken N1-C2, C3-H4; formed N1-H4
reaction energy: 14.5 ± 0.6 kcal/mol
barrier: 74.0 ± 0.6 kcal/mol